[1,2] hydrogen shift, calculated (gas phase, electronic energies; closed-shell steps only)

(barrier, reaction energy; kcal/mol)
C=CC[CH+]C[Si](C)(C)C>>[CH2+]/C=C\CC[Si](C)(C)C  23.1 ± 0.6  10.6 ± 0.6
CN=C=NC1=C=CC=N1>>CN=C=NC1=C=C[C]N1  63.5 ± 2.1  19.0 ± 2.1
C=C/C=C(/COC)SS>>C=C/C=C(/COC)[SH]=S  49.9 ± 0.6  21.9 ± 0.6
C#CC1N=CC(=O)O1>>C#CC1[NH+]=C=C([O-])O1  84.1 ± 0.6  38.1 ± 0.6
OPCSC1=CSCO1>>OPCSC1[C]SCO1  61.2 ± 0.7  41.2 ± 0.6
C#CSC1NN=C1SC>>C#CSC1=[NH+][N-]C1SC  53.0 ± 0.6  28.1 ± 0.7